Computed reactions and barriers (electronic energies, gas phase; relative to separate molecules; ±3 kJ/mol)

reactant: C1C[C:4]2=[CH:3][NH:5]C12.CC1=[CH:1][SiH:2]1Cl
product: CC1=[CH:1][CH:3]2[CH:4]3CCC3[NH+:5]2[Si-:2]1Cl
bonds: broken C1-Si2, Si2-H6; formed C1-C3, Si2-N5, H6-C4
barrier: 92 kJ/mol
reaction energy: -325 kJ/mol

reactant: C1=[C:3]2CCC2[NH:4]1.C[C:1]1=[CH:2][SiH]1Cl
product: C[C@:1]1([C@:3]23C=[N:4][C@H]2CC3)[Si@H](Cl)[CH2:2]1
bonds: broken N4-H5; formed C1-C3, C2-H5
barrier: 104 kJ/mol
reaction energy: -223 kJ/mol